Calculated reactions (gas phase, electronic energies; relative to separate molecules; closed-shell steps only; machine-learned potential, ±0.6 kcal/mol)

reaction, barrier (kcal/mol)
CNC#CN=O.O=C(F)C1=NS1>>CNC#C[N+]([O-])=S.N#CC(=O)F,-6.8
C/C=C(/C)C(C)(N)N>>C/C=C(/C)C(C)=N.N,57.2
C/C=C(/C)C(C)(N)N>>C/C=C/C.CC(=N)N,78.9